Lowest calculated barriers found (electronic energies, gas phase; closed-shell steps only; ±3 kJ/mol)

Reactions of C#Cc1cccnc1ON=O
→ O=NOC1=NC2C=C=C1C=C2: barrier 403 kJ/mol   reaction energy 327 kJ/mol  (ring closure (ring of 6))